Computed activation energies (gas phase, electronic energies; from a machine-learned potential)

**C[Si@]1(Cl)C[C@@H]1SS**

| product | barrier (eV) | kind |
|---|---|---|
| C[Si]1(Cl)C[CH-][S+]1S | 0.87 ± 0.02 | [1,2] shift of a group |
| C[Si](S)(Cl)CC=S | 1.79 ± 0.02 |  |
| C[Si](C)(Cl)C=S=S | 1.92 ± 0.02 |  |
| C[Si](Cl)(C=S)CS | 2.35 ± 0.09 |  |
| C[Si@@]1(Cl)S[C@H]1CS | 2.85 ± 0.09 |  |
| C[Si]1(Cl)C=C1.SS | 3.29 ± 0.02 |  |